[R]PC (loss of hydrogen): computed barriers for 6 substituents R (gas phase, no zero-point energy; closed-shell steps only; lowest routes found)

R = fluoro: CPF → C=PF.[H][H]

barrier, kJ/mol
CPN → C=PN.[H][H]: 343 ± 1
CPF → C=PF.[H][H]: 344 ± 1
CPO → C=PO.[H][H]: 346 ± 1
CPCl → C=PCl.[H][H]: 359 ± 1
CPBr → C=PBr.[H][H]: 360 ± 1
CPC(F)(F)F → C=PC(F)(F)F.[H][H]: 398 ± 2